Computed activation energies (gas phase, no zero-point energy; relative to separate molecules)

reaction, barrier (kJ/mol)
N[C@H]1[C@@H]2N=CN[C@H]12>>NC1=CNCN=C1  150 ± 2
N[C@H]1[C@@H]2N=CN[C@H]12>>N=C/N=C\C=C\N  220 ± 2
N[C@H]1[C@@H]2N=CN[C@H]12>>NC1C=NC=NC1  229 ± 2
N[C@H]1[C@@H]2N=CN[C@H]12>>N=CC1CNC=N1  248 ± 2
N[C@H]1[C@@H]2N=CN[C@H]12>>N=CC1CN=CN1  249 ± 2
C=[N+](C)[O-].FC(F)(F)O/C=C/CCl>>C=CC(ON(C)CCl)OC(F)(F)F  119 ± 4
C=[N+](C)[O-].FC(F)(F)O/C=C/CCl>>C=NC.FC(F)(F)O[C@H]1O[C@@H]1CCl  189 ± 4
C[BH2-][N+]#CCC>>CCC1=[NH+][BH-]1C  196 ± 2
C[BH2-][N+]#CCC>>BN=C(C)CC  266 ± 2
C=CC/C=C/CCl.Cl>>C=CCC(Cl)CCCl  151 ± 2
C=CC/C=C/CCl.Cl>>CC(Cl)C/C=C/CCl  152 ± 2
C=CC/C=C/CCl.Cl>>C=CCCC(Cl)CCl  159 ± 2
C=CC/C=C/CCl.Cl>>ClC/C=C/CCCCl  177 ± 2
C=CC/C=C/CCl.Cl>>C=CC.Cl/C=C/CCl  349 ± 2